Loss of hydrogen bromide, calculated barrier and reaction energy (gas phase, electronic energies; products apart; closed-shell steps only; from a machine-learned potential)

(barrier, reaction energy; kJ/mol)
CP(C)CCC(Br)CO → Br.CP(C)C/C=C/CO: 222 ± 3, 96 ± 3
CC#CC(Br)CCN(C)C → Br.CC#C/C=C/CN(C)C: 214 ± 3, 73 ± 3
COC(=O)C(Br)CCCC#N → Br.COC(=O)/C=C\CCC#N: 256 ± 3, 72 ± 3
C#CCC(Br)CC → Br.C#C/C=C/CC: 224 ± 2, 83 ± 2
[SiH3]CCCBr → Br.[SiH3]C1CC1: 285 ± 2, 110 ± 2
CCC(O)Br → Br.CCC=O: 123 ± 2, 53 ± 2